Easiest reactions found, calculated (gas phase, electronic energies; reactants and products apart; closed-shell steps only; from a machine-learned potential, ±0.8 kcal/mol)

Reactant: CC(O)Br.F
Product: CC(F)Br.O
Barrier: 69 kcal/mol
Reaction energy: 3 kcal/mol

---

Reactant: FC(F)(F)c1ccc(CCBr)cc1.O=[O+][O-]
Product: FC(F)(F)[C@@]12C=CC(CCBr)=C[C@@H]1OOO2
Barrier: 14 kcal/mol
Reaction energy: -22 kcal/mol

---

Reactant: C=C/C=C/OC.C=CCCBr
Product: CO[C@@H]1C=CCC[C@@H]1CCBr
Barrier: 23 kcal/mol
Reaction energy: -41 kcal/mol

---

Reactant: F.FC(F)CCBr
Product: Br.FCCC(F)F
Barrier: 59 kcal/mol
Reaction energy: 8 kcal/mol

Reactant: F.FC(F)CCBr
Product: F.FC(F)=CCBr.[H][H]
Barrier: 98 kcal/mol
Reaction energy: 43 kcal/mol

---

Reactant: CC(O)/C=C/S.S=NCCl
Product: C[C@@H](O)[C@H](C=S)SNCCl
Barrier: -1 kcal/mol
Reaction energy: -40 kcal/mol

---

Reactant: CNC1=C(NO)C(O)(Br)P1O
Product: CNC(=P\O)/C(NO)=C(\O)Br
Barrier: 27 kcal/mol
Reaction energy: 9 kcal/mol

Reactant: CNC1=C(NO)C(O)(Br)P1O
Product: C/N=C1/C(=N)C(O)(Br)P1O.O
Barrier: 29 kcal/mol
Reaction energy: -18 kcal/mol

Reactant: CNC1=C(NO)C(O)(Br)P1O
Product: CNC1=C(NO)C(=O)P1Br.O
Barrier: 38 kcal/mol
Reaction energy: -2 kcal/mol

Reactant: CNC1=C(NO)C(O)(Br)P1O
Product: CN/C=C(NO)/C(O)=[P+](\[O-])Br
Barrier: 64 kcal/mol
Reaction energy: -11 kcal/mol